Computed reactions, easiest found (gas phase, no zero-point energy; reactants and products apart; closed-shell steps only; from a machine-learned potential)

Reactions of N#Cc1ccc([C@H](O)[C@@H](O)C[SiH3])cc1

| product | barrier (kcal/mol) | reaction energy (kcal/mol) | kind |
|---|---|---|---|
| C[SiH3].N#Cc1ccc(C(O)C=O)cc1 | 85.0 ± 1.0 | +12.6 ± 1.0 |  |

---

Reactions of C/N=C(\SC)C1=C(C)OCC1

| product | barrier (kcal/mol) | reaction energy (kcal/mol) | kind |
|---|---|---|---|
| C=C1OCC/C1=C(/NC)SC | 32.1 ± 0.8 | +7.6 ± 0.8 | [1,5] hydrogen shift |
| C=S.CN=C=C1CCOC1C | 57.1 ± 0.8 | +45.2 ± 0.8 |  |
| C.C=NC(=S)C1=C(C)OCC1 | 67.5 ± 0.8 | +9.5 ± 0.8 | loss of methane |
| C/N=C/C1=C(C)OCC1.C=S | 68.2 ± 0.8 | +27.8 ± 0.8 |  |
| C/C=C(C(C)=O)/C(=N/C)SC | 68.2 ± 0.8 | -0.5 ± 0.8 |  |

---

Reactions of CCO[C@H](O)C[C@@H](C)CC

| product | barrier (kcal/mol) | reaction energy (kcal/mol) | kind |
|---|---|---|---|
| CCC(C)CC=O.CCO | 46.9 ± 0.4 | +14.2 ± 0.4 | loss of ethanol |
| C/C=C/C(O)OCC.CC | 96.2 ± 2.0 | +22.9 ± 0.4 | loss of ethane |
| C=C.CCCC(O)OCC | 136.6 ± 2.0 | +26.3 ± 0.4 | loss of ethylene |

---

Reactions of Cn1cccn1.FC1(S)CS1

| product | barrier (kcal/mol) | reaction energy (kcal/mol) | kind |
|---|---|---|---|
| CN1N=CC[C@H]1S[C@]1(F)CS1 | 35.8 ± 0.8 | +3.5 ± 0.8 | addition |

---

Reactions of C=C1OC1BN.CN1N2CC12F

| product | barrier (kcal/mol) | reaction energy (kcal/mol) | kind |
|---|---|---|---|
| C=C(F)/N=[N+](/C)[BH-](N)C1OC1=C | 54.0 ± 0.8 | -34.8 ± 0.8 |  |

---

Reactions of S=C(Br)C1=NCC1

| product | barrier (kcal/mol) | reaction energy (kcal/mol) | kind |
|---|---|---|---|
| C=NC(=C)C(=S)Br | 35.6 ± 0.5 | -0.6 ± 0.5 | ring opening |
| Br.S=C=C1CC=N1 | 55.1 ± 0.6 | +30.4 ± 0.5 | loss of hydrogen bromide |
| S/C(Br)=C1\CC=N1 | 66.5 ± 0.5 | +8.0 ± 0.5 | [1,5] hydrogen shift |
| S=C=C=NCCBr | 81.6 ± 2.1 | +19.1 ± 2.1 |  |

---

Reactions of C#CC(C)(C)[C@](C)(O)[C@@H](N)O

| product | barrier (kcal/mol) | reaction energy (kcal/mol) | kind |
|---|---|---|---|
| C#CC(C)(C)C(C)(O)C=O.N | 41.1 ± 0.8 | +8.1 ± 0.8 | loss of ammonia |
| C#CC(C)(C)C(C)(O)C=N.O | 57.5 ± 0.8 | +9.3 ± 0.8 | loss of water |

---

Reactions of CCO/C(=C\F)CO

| product | barrier (kcal/mol) | reaction energy (kcal/mol) | kind |
|---|---|---|---|
| C=C.O=C(CO)CF | 49.3 ± 0.6 | +4.5 ± 0.6 | loss of ethylene |
| C=C.OC/C(O)=C/F | 68.4 ± 0.6 | +15.3 ± 0.6 | loss of ethylene |
| CCO[C@H]1[C@@H](O)[C@@H]1F | 76.9 ± 0.6 | +12.0 ± 0.6 |  |
| CCO.OC=C=CF | 85.1 ± 0.6 | +29.8 ± 0.6 | loss of ethanol |